Isomers, calculated energies in kcal/mol (electronic energies, gas phase; best shapes found; ±0.8 kcal/mol)

isomer,energy
C[C@@]1(O)C[C@@H](N)O[C@@]1(F)CBr,0.0
C[C@@](O)(CC=N)[C@](O)(F)CBr,11.0
C[C@@]1(O)CCNO[C@@]1(F)CBr,40.3
CC(O)(CCNO)/C(F)=C/Br,59.7
C[C@@]1(O)[CH-]C[NH2+]O[C@@]1(F)CBr,113.1

isomer,energy
C=N/N=C/C(CS)=N/C,0.0
C/N=C(\CS)C1CN=N1,13.1
CN[C@@]1(CS)[C@H]2C=NN21,32.6